Lowest calculated barriers found (gas phase, electronic energies; reactants and products apart)

Reactant: C=CO.N#Cc1ccc(CS)cc1
Product: N=C(CC=O)c1ccc(CS)cc1
Barrier: 24.1 ± 0.9 kcal/mol
Reaction energy: -14.6 ± 0.9 kcal/mol

Reactant: C=CO.N#Cc1ccc(CS)cc1
Product: N#CC1=C[C@@H]2C[C@H](O)[C@H]1C=C2CS
Barrier: 36.4 ± 0.9 kcal/mol
Reaction energy: 0.4 ± 0.9 kcal/mol

Reactant: C=CO.N#Cc1ccc(CS)cc1
Product: CC(O)SCc1ccc(C#N)cc1
Barrier: 37.6 ± 0.9 kcal/mol
Reaction energy: -23.7 ± 0.9 kcal/mol

Reactant: C=CO.N#Cc1ccc(CS)cc1
Product: C[C@@H](O)[C@H]1C=C(C#N)C=C/C1=C/S
Barrier: 41.5 ± 0.9 kcal/mol
Reaction energy: 2.7 ± 0.9 kcal/mol

Reactant: C=CO.N#Cc1ccc(CS)cc1
Product: C=COC(=N)c1ccc(CS)cc1
Barrier: 54.5 ± 0.9 kcal/mol
Reaction energy: -8.0 ± 0.9 kcal/mol

* * *

Reactant: C=CCS.C=CO
Product: CC(CS)CC=O
Barrier: 28.0 ± 0.5 kcal/mol
Reaction energy: -33.4 ± 0.5 kcal/mol

Reactant: C=CCS.C=CO
Product: CC(O)C/C=C/S
Barrier: 39.4 ± 0.5 kcal/mol
Reaction energy: -25.1 ± 0.5 kcal/mol

Reactant: C=CCS.C=CO
Product: C=COC(C)CS
Barrier: 49.8 ± 0.5 kcal/mol
Reaction energy: -18.6 ± 0.5 kcal/mol

* * *

Reactant: C=CO.O=C(O)CCS
Product: O=CCC(O)(O)CCS
Barrier: 27.7 ± 0.6 kcal/mol
Reaction energy: -7.6 ± 0.6 kcal/mol

Reactant: C=CO.O=C(O)CCS
Product: O=C(O)CCSCCO
Barrier: 53.3 ± 0.7 kcal/mol
Reaction energy: -18.3 ± 0.6 kcal/mol

Reactant: C=CO.O=C(O)CCS
Product: O=C(O)C(CS)CCO
Barrier: 86.6 ± 0.8 kcal/mol
Reaction energy: -18.5 ± 0.6 kcal/mol

* * *

Reactant: C=CO.SCCl
Product: Cl.O=CCCS
Barrier: 36.7 ± 0.5 kcal/mol
Reaction energy: -17.2 ± 0.4 kcal/mol

Reactant: C=CO.SCCl
Product: C=COCS.Cl
Barrier: 40.6 ± 0.5 kcal/mol
Reaction energy: 1.3 ± 0.4 kcal/mol

Reactant: C=CO.SCCl
Product: CC(O)SCCl
Barrier: 41.4 ± 0.4 kcal/mol
Reaction energy: -25.1 ± 0.4 kcal/mol

Reactant: C=CO.SCCl
Product: OCCSCCl
Barrier: 59.2 ± 0.4 kcal/mol
Reaction energy: -21.5 ± 0.4 kcal/mol